Substituent effects on [R]c1ccc(OC)[nH]1 ([1,5] hydrogen shift), calculated (gas phase, no zero-point energy; lowest routes found; ±0.6 kcal/mol)

R = chloromethyl: COc1ccc(CCl)[nH]1 → COC1=NC(CCl)C=C1

barrier, reaction energy (kcal/mol)
- isopropyl  46.8  2.6
- H  47.5  2.5
- propargyl  48.8  1.8
- chloromethyl  49.9  4.8
- methoxy  51.5  2.5